Easiest reactions found, calculated (electronic energies, gas phase; relative to separate molecules; products apart, ions in contact)

**CC(C)(C)C=O.CC(Cl)=C=S**

| product | barrier (kJ/mol) | reaction energy (kJ/mol) |
|---|---|---|
| C/C(Cl)=C/[S-].CC(C)(C)C#[O+] | 138 ± 9 | +105 ± 9 |
| C=C(Cl)C(=S)C(O)C(C)(C)C | 150 ± 3 | -82 ± 3 |
| C=C(Cl)C(=S)OCC(C)(C)C | 181 ± 3 | -104 ± 3 |


**FC[C@@H]1BN2SCC[C@@H]12**

| product | barrier (kJ/mol) | reaction energy (kJ/mol) |
|---|---|---|
| C=CC1CCSN1BF | 104 ± 3 | -197 ± 3 |
| FCC1[BH2-][N+]2=C1CCS2 | 213 ± 3 | +51 ± 3 |
| C=C1BN2SCCC12.F | 251 ± 3 | +52 ± 3 |
| F[C@@H]1CBN2SCC[C@@H]12 | 269 ± 3 | -110 ± 3 |


**Nc1cc(F)on1**

| product | barrier (kJ/mol) | reaction energy (kJ/mol) |
|---|---|---|
| NC1=NC1C(=O)F | 187 ± 9 | -34 ± 2 |
| N=c1cc(F)o[nH]1 | 264 ± 2 | +78 ± 2 |


**CC1CC(O)=C=N1**

| product | barrier (kJ/mol) | reaction energy (kJ/mol) |
|---|---|---|
| CC1CC(=O)C=N1 | 47 ± 9 | -304 ± 9 |
| C[C@@H]1C[C@@]1(O)C#N | 77 ± 9 | -225 ± 9 |
| C=C(O)[C]/N=C\C | 85 ± 9 | -74 ± 9 |
| CC1=N[C]C(O)C1 | 225 ± 9 | -4 ± 9 |